Calculated relative energies of isomers, kcal/mol (gas phase, no zero-point energy; best shapes found; from a machine-learned potential, ±0.6 kcal/mol)

CC[C@H]1S[C@H]1CN < C=CCC(S)CN < NC(CS)C1CC1 < NCC(S)C1CC1
0, 6, 10, 11

C=C(CC/C(N)=N/S)SC < C=C(CC/C(N)=N\S)SC < C=C(CN(S)C(C)=N)SC < C=C(CN(S)C(=C)N)SC < C=C(N)[NH+]([S-])/C=C(\C)SC < C=C(N)N([S-])C/C(C)=[S+]\C
0, 3, 12, 20, 33, 37

CC[C@H]1C[C@H](C)O[Si@@]1(C)F < CC[C@H]1C[C@H]1O[Si](C)(C)F < CCC(CC=O)[Si](C)(C)F < C=CC(CCO)[Si](C)(C)F
0, 20, 33, 44

C1C[C@H]2CNO[C@H]2S1 < S=CC1CCONC1 < C=C[C@H]1CNO[C@H]1S
0, 19, 20

N/C(CC=S)=N/Cl < N/N=C(Cl)\C=C\S < N/N=C(/Cl)CC=S < N=N[C@]1(Cl)C[C@@H]1S
0, 4, 6, 22

NC(F)C=O < N=CC(O)F < N[C@H]1O[C@@H]1F
0, 1, 16